Loss of isocyanic acid, calculated (gas phase, electronic energies; products apart; closed-shell steps only; from a machine-learned potential, ±0.6 kcal/mol)

(barrier, reaction energy; kcal/mol)
- NC(=O)COO → COO.N=C=O: 91, 18
- C[C@]1(C(N)=O)C=N[C@H]1Cl → CC1=CNC1Cl.N=C=O: 54, 22
- N[C@H](N=C=O)[C@@H]1CO1 → N=C=O.N=CC1CO1: 43, 15
- C=COC(C)OC(=N)O → C=COC(C)O.N=C=O: 46, 4